Calculated reactions, lowest barriers found (electronic energies, gas phase; reactants and products apart; closed-shell steps only; from a machine-learned potential)

C=CC(O)(C(C)=O)C(=O)CC

| product | barrier (kcal/mol) | reaction energy (kcal/mol) |
|---|---|---|
| C=C/C(O)=C(\O)CC.C=C=O | 56.5 ± 0.5 | 39.8 ± 0.4 |
| CCC(=O)[C@]1(C(C)=O)O[C@@H]1C | 75.8 ± 0.5 | 12.9 ± 0.5 |

CO[C@H]1NCP(C)[C@@H]1N

| product | barrier (kcal/mol) | reaction energy (kcal/mol) |
|---|---|---|
| CO.CP1CNC=C1N | 56.1 ± 0.7 | 15.2 ± 0.6 |
| COC1[NH2+]CP(C)[C-]1N | 70.7 ± 0.7 | 59.3 ± 0.6 |
| CNC(OC)/C(N)=P/C | 78.4 ± 2.1 | 11.2 ± 0.6 |

C/C=C/N=C/C.N#CC(=O)CS

| product | barrier (kcal/mol) | reaction energy (kcal/mol) |
|---|---|---|
| C=CN(/C=C/C)C(O)(C#N)CS | 23.3 ± 0.8 | -6.0 ± 0.8 |
| C/C=N/[C@H]1OC(CS)=C=N[C@@H]1C | 51.5 ± 0.9 | 30.1 ± 0.9 |

CC(Br)C1=CC1.COn1oo[pH]oc1=O

| product | barrier (kcal/mol) | reaction energy (kcal/mol) |
|---|---|---|
| CON1OOPO[C@H]1O[C@@H]1C=C1[C@H](C)Br | 40.1 ± 1.1 | -8.5 ± 1.1 |

C#COC(C)(ON)ON

| product | barrier (kcal/mol) | reaction energy (kcal/mol) |
|---|---|---|
| C=C(ON)ON.C=C=O | 24.6 ± 0.6 | -6.5 ± 0.6 |
| C#CO.C=C(ON)ON | 40.7 ± 0.6 | 27.1 ± 0.6 |
| CC(=O)ON.NC=C=O | 43.4 ± 2.1 | -67.3 ± 0.7 |

CN(S)CCO

| product | barrier (kcal/mol) | reaction energy (kcal/mol) |
|---|---|---|
| C=CN(C)S.O | 75.0 ± 0.4 | 8.5 ± 0.4 |
| C=CO.CNS | 76.5 ± 0.4 | 17.1 ± 0.4 |
| CN(S)CC=O.[H][H] | 95.9 ± 0.4 | 26.6 ± 0.4 |
| COCCNS | 96.4 ± 0.5 | 7.2 ± 0.4 |
| CC(O)N(C)S | 97.3 ± 0.4 | -6.1 ± 0.4 |
| C=O.CN(C)S | 99.3 ± 0.4 | 23.0 ± 0.4 |